Calculated reactions (gas phase, electronic energies; relative to separate molecules)

Start: CC1=C[C@]2(CC[C@@H](C)O2)[C@@H]1N
  CC(=C\N)/C=C1\CCC(C)O1   Ea = 93 ± 3 kJ/mol
  CC(=C/N)/C=C1/CCC(C)O1   Ea = 189 ± 3 kJ/mol
  C/C=C/[C@@]1(C=N)CC[C@@H](C)O1   Ea = 293 ± 9 kJ/mol
  CC1=CC(CCC(C)O)=C1N   Ea = 315 ± 3 kJ/mol
  C[C@@H]1CC[C@]2(C[C@@]3(C)N[C@@H]23)O1   Ea = 329 ± 3 kJ/mol

Start: C=C/C(C(=S)Br)=C(/C)CCF
  C/C=C(C(=S)Br)\C(C)=C\CF   Ea = 165 ± 3 kJ/mol
  C=C[C@]1(C(=C)CCF)S[C@@H]1Br   Ea = 238 ± 9 kJ/mol
  C[C@H]1C[C@@H](F)CC=C1C(=S)Br   Ea = 333 ± 9 kJ/mol
  CC1=C(C(=S)Br)[C@H](C)[C@@H](F)C1   Ea = 388 ± 3 kJ/mol

Start: C1=COCCO1.N#CC1SC1=O
  N#CC(S)C(=O)C1=COCCO1   Ea = 117 ± 4 kJ/mol
  N#C[C@H]1SC(=O)[C@H]2OCCO[C@@H]12   Ea = 129 ± 4 kJ/mol
  O=C1SC1=C=NC1COCCO1   Ea = 179 ± 4 kJ/mol